Computed activation energies (gas phase, no zero-point energy; relative to separate molecules; closed-shell steps only; ±0.7 kcal/mol)

{
 "reactant": "C#CC(CC(C)C)N(P)S",
 "reactions_kcal_mol": [
  {
   "product": "C=C=CCC(C)C.PN=S",
   "barrier": 43.2
  },
  {
   "product": "C=C(C)C.C=C=CN(P)S",
   "barrier": 59.6
  }
 ]
}
{
 "reactant": "CC1(N=N)C=C(Cl)NC1",
 "reactions_kcal_mol": [
  {
   "product": "CC1=CC(Cl)NC1.N#N",
   "barrier": 16.9,
   "type": "loss of nitrogen"
  },
  {
   "product": "C[C@@]12CN=C(Cl)[C@@H]1N2N",
   "barrier": 29.8
  },
  {
   "product": "CC1(N=[NH2+])C=C(Cl)[N-]C1",
   "barrier": 38.4,
   "type": "[1,5] hydrogen shift"
  },
  {
   "product": "CC1(N=N)C=C=NC1.Cl",
   "barrier": 90.5,
   "type": "loss of hydrogen chloride"
  }
 ]
}
{
 "reactant": "F[C@@H]1C[C@@H]2O[C@H]12.NC(S)=C=CCN1OS1",
 "reactions_kcal_mol": [
  {
   "product": "N[C@]1(S)/C(=C/CN2OS2)C[C@@H](F)[C@H]2O[C@H]21",
   "barrier": 70.2
  }
 ]
}